Calculated reaction energies (gas phase, no zero-point energy; products apart; from a machine-learned potential, ±3 kJ/mol)

reaction, reaction energy (kJ/mol)
C=C(CO)[C@]1(Cl)NO[C@H](N)O1 >> C=C(CO)C1=NOC(N)O1.Cl  +2
C=C(CO)[C@]1(Cl)NO[C@H](N)O1 >> C=C(CO)C(O)(Cl)NOC=N  +34
C=C(CO)[C@]1(Cl)NO[C@H](N)O1 >> C=C(CO)C(Cl)(NO)OC=N  +57
C=C(CO)[C@]1(Cl)NO[C@H](N)O1 >> NC/C(CO)=C(/Cl)NOC=O  +2
C=C(CO)[C@]1(Cl)NO[C@H](N)O1 >> C[C@H](C=O)[C@]1(Cl)NO[C@H](N)O1  -46
C=C(CO)[C@]1(Cl)NO[C@H](N)O1 >> C[C@@]1(CO)N[C@H]2ON[C@]1(Cl)O2  -19